Lowest calculated barriers found (gas phase, electronic energies; relative to separate molecules; products apart, ions in contact; closed-shell steps only; machine-learned potential)

BrCCc1ccncc1
→ Br.C=Cc1ccncc1: activation energy 253 ± 3 kJ/mol; ΔE = 81 ± 3 kJ/mol  (loss of hydrogen bromide)
→ BrCC=C1C=CNC=C1: activation energy 433 ± 3 kJ/mol; ΔE = 72 ± 3 kJ/mol  ([1,5] hydrogen shift)
→ BrCCC1=C=CN=CC1: activation energy 454 ± 3 kJ/mol; ΔE = 314 ± 3 kJ/mol
CCC(N=C=O)SCN
→ CC/C=N\C=O.NC=S: activation energy 202 ± 3 kJ/mol; ΔE = 93 ± 3 kJ/mol
→ CC/C=N/C=O.NC=S: activation energy 202 ± 3 kJ/mol; ΔE = 89 ± 3 kJ/mol
→ C=N.CCC(S)N=C=O: activation energy 209 ± 3 kJ/mol; ΔE = 98 ± 3 kJ/mol
→ CCC1NC(=O)NCS1: activation energy 234 ± 3 kJ/mol; ΔE = -69 ± 3 kJ/mol
→ C=C.NCS/C=N\C=O: activation energy 295 ± 3 kJ/mol; ΔE = 172 ± 3 kJ/mol  (loss of ethylene)
→ CC[C@H]1N=C(O)[C@H](N)S1: activation energy 331 ± 3 kJ/mol; ΔE = -19 ± 3 kJ/mol
C[Si@H]1C[C@@]1(C)SC=O
→ CC1=C[SiH]1C.OC=S: activation energy 219 ± 2 kJ/mol; ΔE = 128 ± 2 kJ/mol
→ C[Si@H]1S[C@]1(C)CC=O: activation energy 239 ± 2 kJ/mol; ΔE = -86 ± 2 kJ/mol
→ C=C1C[SiH]1C.OC=S: activation energy 252 ± 2 kJ/mol; ΔE = 155 ± 2 kJ/mol
→ C=C(SC=O)[SiH](C)C: activation energy 261 ± 9 kJ/mol; ΔE = -65 ± 2 kJ/mol
BC.CC(Cl)Br
→ CBCC(Cl)Br.[H][H]: activation energy 96 ± 2 kJ/mol; ΔE = 7 ± 2 kJ/mol
→ CBC(C)(Cl)Br.[H][H]: activation energy 106 ± 2 kJ/mol; ΔE = 1 ± 2 kJ/mol
→ BCC(Cl)Br.C: activation energy 137 ± 2 kJ/mol; ΔE = -5 ± 2 kJ/mol
→ CBCl.CCBr: activation energy 198 ± 2 kJ/mol; ΔE = -174 ± 2 kJ/mol
CC(Br)CC(=O)O.NO
→ CC(Br)CC(=O)NO.O: activation energy 160 ± 3 kJ/mol; ΔE = -11 ± 3 kJ/mol
→ CC(Br)CC(O)(O)ON: activation energy 168 ± 3 kJ/mol; ΔE = -13 ± 3 kJ/mol  (addition)
→ CC(Br)CC(O)(O)NO: activation energy 169 ± 3 kJ/mol; ΔE = -9 ± 3 kJ/mol  (addition)
→ CC(CC(=O)O)[NH2+]O.[Br-]: activation energy 222 ± 3 kJ/mol; ΔE = -55 ± 3 kJ/mol  (substitution at carbon)
C=CC(C)(SSC)N(C)N
→ C/C=C(\C)SSC.CN=N: activation energy 160 ± 3 kJ/mol; ΔE = 35 ± 3 kJ/mol
→ C=[C-]C(C)(SSC)[NH+](C)N: activation energy 268 ± 3 kJ/mol; ΔE = 237 ± 3 kJ/mol  ([1,3] hydrogen shift)
→ C=CC(C)(N=C)SSC.N: activation energy 301 ± 3 kJ/mol; ΔE = -42 ± 3 kJ/mol  (loss of ammonia)
→ CSS[C@]1(C)[C@@H](C)NN1C: activation energy 379 ± 3 kJ/mol; ΔE = 2 ± 3 kJ/mol